Isomers by computed energy, kcal/mol (electronic energies, gas phase; best shapes found; ±0.6 kcal/mol)

N#CC1=C(C(=O)Cl)CCO1  0.0
N#CC(=O)C(=C=O)CCCl  5.6
N#C/C(Cl)=C(\C=O)CC=O  12.5
O=C1N=C(Cl)C2=C1CCO2  13.3
N#CC1(Cl)OCCC1=C=O  19.5
C=CC(=C=O)C(O)(Cl)C#N  25.7
N=C=C(Cl)C(=C=O)CC=O  40.8

OC1=C[C@H]2CSN[C@H]2C1  0.0
C/C(O)=C\C1=CSNC1  15.0
C/C(O)=C\C1=CNSC1  15.6
C=C(O)/C=C1\CNSC1  17.7
OC1=CC2(CNSC2)C1  26.3
O=C1C[C@H]1[C@H]1CNSC1  34.7
C=C(O)CC12CSN1C2  42.2

CC(C)(C#[NH+])CO  0.0
CC(C)(C#N)C[OH2+]  12.9
CCC(C)([OH2+])C#N  17.9

CB1CCN=C1F  0.0
C[B-]1=CC[NH+]=C1F  12.6
C[B-]1=C(F)[NH+]=CC1  22.5
C=C/N=C(/F)BC  26.9
C=BCC/N=C/F  44.1
C/B=C/C/N=C/F  44.6